Calculated relative energies of isomers, kJ/mol (electronic energies, gas phase; best shapes found; machine-learned potential)

CC([O-])Cc1ccccc1 < CC(O)[CH-]c1ccccc1 < CC(O)Cc1[c-]cccc1 < CC(O)Cc1c[c-]ccc1 < [CH2-]C(O)Cc1ccccc1 < C[C-](O)Cc1ccccc1 < [CH-]=C/C=C\C1=COC(C)C1
0, 16 ± 2, 55 ± 2, 101 ± 2, 111 ± 2, 141 ± 2, 283 ± 2

CC(=N)NC(C)(C)O < C/C(N)=N/C(C)(C)O < C=C(N)NC(C)(C)O
0, 10 ± 2, 59 ± 2

C/C=C\N=C\F < [C-]#[N+]C(F)CC < C[C@@H]1C=N[C@@H]1F
0, 21 ± 2, 46 ± 2

C=CC(=O)OC1(C)CCC1 < C=C=C(O)OC(=C)CCC < C=C=C(O)OC1(C)CCC1
0, 180 ± 2, 185 ± 2

C/C=C(\C(C)=N)N(C)N < C=C(N)/C(=C\C)N(C)N < C=C(N)[C-](CC)[N+](C)=N
0, 3 ± 3, 53 ± 3

O=C1CPCCS1 < C=C1OPCCS1 < S=C1CPCCO1 < OC1=CPCCS1 < OC12CP1CCS2 < C=CPCC(O)=S < C=PCCSC=O ≈ O=C=CPCCS < O=CCPCC=S < O=C1CP1CCS < C=C(O)SCC=P
0, 40 ± 2, 49 ± 2, 50 ± 2, 62 ± 2, 74 ± 2, 89 ± 2, 89 ± 2, 101 ± 2, 146 ± 2, 156 ± 2

CC1(C=O)OCCO1 < CC(C=O)OCC=O < C=C(C=O)OCCO < C/C(=C/O)OCC=O < C[C@@]12OC[C@@H](O1)[C@@H]2O < C[C@@]12OC[C@@H](O1)[C@H]2O < CC1(OCCO)[C]O1
0, 34 ± 1, 44 ± 1, 45 ± 1, 51 ± 1, 69 ± 1, 275 ± 2

CCC/C=C1\SC1=C=O < CCCC#CSC#CO < CCCC#C[S+]=C=C[O-] < CCC=C=C=[S+]/[C-]=C/O
0, 121 ± 3, 157 ± 3, 219 ± 3

N=CC(=S)C(=O)C(=N)O < O=C1NNCC(=S)C1=O < O=C1C(=S)CNN=C1O < C=NNC(=O)C(=O)C=S < O=C1NN2CC2(S)C1=O < O=C1NN2CC(=S)C12O < N=NCC(=S)C(O)=C=O < O=C1[NH2+]NC=C([S-])C1=O
0, 39 ± 3, 50 ± 3, 73 ± 3, 76 ± 3, 148 ± 3, 156 ± 3, 255 ± 3

CCC1CON=C1Cl < ClC1=NOCCCC1 < Cl[C@@]12CC[C@@H]1CON2 < C=CCONC(=C)Cl < NOCC1CC=C1Cl < Cl[C-]1C2CC[NH+]1OC2
0, 17 ± 2, 54 ± 2, 133 ± 2, 141 ± 2, 235 ± 2